CP(C)CS with 14 partners: lowest calculated barriers found (gas phase, electronic energies; reactants and products apart; closed-shell steps only; machine-learned potential)

| partner | products | barrier (kcal/mol) | reaction energy (kcal/mol) |
|---|---|---|---|
| performic acid | CP(C)C[SH]=O.O=CO | 12.3 ± 0.6 | -39.4 ± 0.6 |
| N,N-dimethylvinylamine | CC(SCP(C)C)N(C)C | 22.6 ± 0.7 | -20.8 ± 0.7 |
| methylborane | CBCP(C)CS.[H][H] | 24.7 ± 0.5 | 0.5 ± 0.5 |
| dimethylborane | CB(C)CP(C)CS.[H][H] | 30.4 ± 0.6 | 2.4 ± 0.6 |
| 1,3-butadiene | C/C=C\CSCP(C)C | 32.4 ± 0.7 | -22.9 ± 0.6 |
| methyl vinyl ether | COC(C)SCP(C)C | 37.5 ± 0.6 | -23.1 ± 0.6 |
| furan | CP(C)CSC1C=CCO1 | 39.0 ± 0.7 | -4.4 ± 0.7 |
| phenol | CP(C)CSC1(O)C=CCC=C1 | 39.3 ± 0.8 | 13.3 ± 0.8 |
| formic acid | CP(C)CSC(O)O | 41.5 ± 0.6 | 2.6 ± 0.6 |
| isoprene | C=CC(C)(C)C(S)P(C)C | 47.2 ± 2.1 | -18.0 ± 0.7 |
| hydrogen fluoride | C.CP(F)CS | 61.8 ± 0.4 | -14.9 ± 0.4 |
| dimethylamine | C.CN(C)P(C)CS | 64.5 ± 0.6 | -8.2 ± 0.6 |
| hydrogen sulfide | CP(C)S.CS | 68.5 ± 0.5 | -9.2 ± 0.4 |
| phosphine | CP(C)C.PS | 75.2 ± 2.0 | -13.3 ± 0.4 |